Isomers, calculated energies in kJ/mol (gas phase, electronic energies; best shapes found; from a machine-learned potential, ±3 kJ/mol)

| isomer | energy |
|---|---|
| N#C/C(CC=N)=C(/F)Cl | 0 |
| C=N/C=C(/C#N)C(F)Cl | 10 |
| N#C/C(=C(/F)Cl)C1CN1 | 72 |
| N=C1/C(=C(/F)Cl)C2CN12 | 154 |